Calculated reaction path (gas phase, electronic energies; ±3 kJ/mol)

C/C=C(\CC)CNCO → C/C=C(\CC)CN.C=O (loss of formaldehyde)

24
reactant, positions in Å
C 0.795 -1.486 -2.469
C 0.103 -0.553 -1.525
C 0.118 -0.593 -0.186
C 0.866 -1.609 0.632
C 2.064 -1.007 1.369
C -0.627 0.426 0.640
N -1.530 1.269 -0.126
C -2.125 2.323 0.655
O -1.223 3.393 0.818
H 1.294 -2.311 -1.967
H 1.546 -0.950 -3.052
H 0.084 -1.906 -3.182
H -0.452 0.253 -1.987
H 1.211 -2.427 0.003
H 0.183 -2.046 1.365
H 2.597 -1.774 1.930
H 1.755 -0.235 2.074
H 2.760 -0.554 0.663
H 0.087 1.085 1.136
H -1.159 -0.107 1.443
H -2.245 0.710 -0.572
H -3.036 2.645 0.144
H -2.383 2.018 1.675
H -0.873 3.581 -0.057

24
transition state, 169 kJ/mol above the reactant
C 1.154 -0.981 -2.443
C 0.326 -0.213 -1.461
C 0.130 -0.507 -0.169
C 0.733 -1.695 0.533
C 1.979 -1.331 1.340
C -0.687 0.388 0.729
N -1.578 1.296 0.006
C -2.287 2.408 0.807
O -1.722 3.459 0.173
H 1.567 -1.895 -2.027
H 1.985 -0.367 -2.791
H 0.563 -1.242 -3.322
H -0.129 0.688 -1.855
H 0.982 -2.473 -0.186
H -0.017 -2.125 1.203
H 2.374 -2.203 1.858
H 1.760 -0.568 2.089
H 2.756 -0.940 0.684
H -0.039 1.014 1.345
H -1.279 -0.228 1.410
H -2.199 0.792 -0.618
H -3.373 2.281 0.683
H -2.023 2.267 1.865
H -1.168 2.322 -0.429

24
product, 56 kJ/mol relative to the reactant
C 1.260 -1.192 -2.459
C 0.315 -0.469 -1.551
C 0.101 -0.727 -0.258
C 0.828 -1.800 0.512
C 2.158 -1.298 1.071
C -0.869 0.073 0.582
N -1.547 1.207 -0.022
C -2.621 3.447 1.400
O -2.152 4.443 0.911
H 1.797 -1.990 -1.953
H 1.998 -0.502 -2.871
H 0.727 -1.626 -3.306
H -0.238 0.346 -2.006
H 0.998 -2.674 -0.117
H 0.193 -2.135 1.337
H 2.647 -2.062 1.674
H 2.010 -0.418 1.697
H 2.831 -1.018 0.261
H -0.339 0.430 1.470
H -1.635 -0.613 0.958
H -2.083 0.904 -0.827
H -3.573 3.021 1.057
H -2.127 2.919 2.229
H -0.872 1.881 -0.363

Changing bonds at start, saddle and product (Å; atoms numbered as listed): N7-C8 1.44, 1.54, 2.86; O9-H24 0.96, 1.40, 3.13; N7-H24 2.40, 1.19, 1.01